Calculated reactions, lowest barriers found (gas phase, electronic energies; reactants and products apart; closed-shell steps only)

Reactions of CC(=N)N.CN(C)CCS
→ CC(=N)C(CS)N(C)C.N: barrier 372 ± 3 kJ/mol; ΔE 19 ± 3 kJ/mol


Reactions of CC1=C(S)OCC1
→ CC(=C=S)CCO: barrier 179 ± 2 kJ/mol; ΔE 60 ± 2 kJ/mol
→ CC1CCOC1=S: barrier 209 ± 2 kJ/mol; ΔE -55 ± 2 kJ/mol
→ CC1(C(=O)S)CC1: barrier 219 ± 9 kJ/mol; ΔE -20 ± 2 kJ/mol
→ CC1=CCOC1=S.[H][H]: barrier 313 ± 2 kJ/mol; ΔE 64 ± 2 kJ/mol